Easiest reactions found, calculated (electronic energies, gas phase; products apart, ions in contact; machine-learned potential)

**N/C([O-])=C/F**
* N=C([O-])CF, reaction energy -85 ± 1 kJ/mol, barrier 141 ± 1 kJ/mol
* [NH-]/C(O)=C/F, reaction energy 60 ± 1 kJ/mol, barrier 148 ± 1 kJ/mol
* N.[O-]C#CF, reaction energy 130 ± 1 kJ/mol, barrier 280 ± 2 kJ/mol

**CC1CSC1=C=CCN**
* C#C[C@H]1SC[C@@H]1C.C=N, reaction energy 111 ± 3 kJ/mol, barrier 226 ± 3 kJ/mol
* CC(C#C/C=C\N)CS, reaction energy -35 ± 3 kJ/mol, barrier 226 ± 3 kJ/mol
* C=CC.NCC=C=C=S, reaction energy 111 ± 3 kJ/mol, barrier 259 ± 9 kJ/mol

**CCO/C=N/C(=S)CN**
* CCOC1N=C(CN)S1, reaction energy 39 ± 3 kJ/mol, barrier 64 ± 3 kJ/mol
* CCOC/N=C1/SC1N, reaction energy 91 ± 3 kJ/mol, barrier 213 ± 3 kJ/mol
* C=N.CCOCN=C=S, reaction energy 93 ± 3 kJ/mol, barrier 247 ± 3 kJ/mol

**CCCN(F)/C([SiH3])=C/O**
* CCC/N=C(/C=O)[SiH2]F.[H][H], reaction energy -276 ± 3 kJ/mol, barrier 89 ± 3 kJ/mol
* C=CC.OC/C([SiH3])=N\F, reaction energy 62 ± 3 kJ/mol, barrier 226 ± 3 kJ/mol
* C=CC.OC/C([SiH3])=N/F, reaction energy 60 ± 3 kJ/mol, barrier 228 ± 3 kJ/mol
* CCCN(F)C([SiH3])C=O, reaction energy -23 ± 3 kJ/mol, barrier 237 ± 3 kJ/mol

**NCC1=CC(=C=O)C1**
* C=C(C=C=C=O)CN, reaction energy -6 ± 2 kJ/mol, barrier 158 ± 3 kJ/mol
* N[C@H]1[C@H]2CC(=C=O)[C@@H]12, reaction energy 28 ± 3 kJ/mol, barrier 287 ± 3 kJ/mol
* NCC1=C[C@H]2C(=O)[C@@H]12, reaction energy 87 ± 3 kJ/mol, barrier 295 ± 2 kJ/mol
* NCC1=CC(C=O)=C1, reaction energy 113 ± 2 kJ/mol, barrier 299 ± 3 kJ/mol
* O=C=C1CC2(CN2)C1, reaction energy 38 ± 2 kJ/mol, barrier 351 ± 2 kJ/mol

**CC(Br)C(=O)C(C)(O)O**
* CC(=O)C(=O)C(C)Br.O, reaction energy 42 ± 3 kJ/mol, barrier 182 ± 3 kJ/mol
* C[C@H](Br)[C@@]1(O)O[C@]1(C)O, reaction energy 60 ± 3 kJ/mol, barrier 212 ± 3 kJ/mol
* Br.C=CC(=O)C(C)(O)O, reaction energy 83 ± 3 kJ/mol, barrier 240 ± 3 kJ/mol
* CC(O)(O)C(=O)CCBr, reaction energy -2 ± 3 kJ/mol, barrier 304 ± 3 kJ/mol
* C=C(O)C(=O)C(C)Br.O, reaction energy 64 ± 3 kJ/mol, barrier 312 ± 3 kJ/mol
* C/C(Br)=C(/O)C(C)(O)O, reaction energy 44 ± 3 kJ/mol, barrier 321 ± 3 kJ/mol
* C.CC(Br)C(=O)C(=O)O, reaction energy 15 ± 3 kJ/mol, barrier 365 ± 3 kJ/mol